Lowest calculated barriers found (electronic energies, gas phase; products apart)

Start: CNC(=S)/C(N)=C(\O)Cl
→ CN/C(S)=C(\N)C(=O)Cl: Ea = 5.0 ± 0.6 kcal/mol; ΔE 2.8 ± 0.6 kcal/mol
→ C[NH2+]C(=S)/C(N)=C(\[O-])Cl: Ea = 17.2 ± 0.7 kcal/mol; ΔE 11.0 ± 0.6 kcal/mol
→ C/N=C(S)\C(N)=C(/O)Cl: Ea = 50.3 ± 0.6 kcal/mol; ΔE 26.1 ± 0.6 kcal/mol
→ CNC(=S)C(N)=C=O.Cl: Ea = 60.0 ± 0.6 kcal/mol; ΔE 23.4 ± 0.6 kcal/mol
→ CNC(=S)C(N)C(=O)Cl: Ea = 67.3 ± 0.6 kcal/mol; ΔE -5.0 ± 0.6 kcal/mol

* * *

Start: CC1=CCC(N=O)=C1
→ CC1=CC(N=O)=CC1: Ea = 31.5 ± 2.1 kcal/mol; ΔE 2.2 ± 2.1 kcal/mol
→ CC1=CC(N=O)C=C1: Ea = 35.0 ± 2.1 kcal/mol; ΔE 7.6 ± 2.1 kcal/mol
→ O/N=C1/CC=C2CC21: Ea = 105.4 ± 2.1 kcal/mol; ΔE 39.6 ± 2.1 kcal/mol

* * *

Start: C/N=N/C1CC(C)=C1O
→ CN/N=C/CC(C)=C=O: Ea = 24.5 ± 0.6 kcal/mol; ΔE -7.4 ± 0.6 kcal/mol
→ CN/N=C\CC(C)=C=O: Ea = 34.5 ± 0.6 kcal/mol; ΔE -6.1 ± 0.6 kcal/mol
→ C=NNC1CC(C)=C1O: Ea = 69.2 ± 0.6 kcal/mol; ΔE 3.0 ± 0.6 kcal/mol
→ C/N=N/CCC(C)=C=O: Ea = 77.4 ± 0.7 kcal/mol; ΔE -6.2 ± 0.6 kcal/mol